Computed reactions, easiest found (gas phase, electronic energies; closed-shell steps only; ±2 kJ/mol)

C[C@H](CCl)[C@H]1C[C@@H]1F

| product | barrier (kJ/mol) | reaction energy (kJ/mol) |
|---|---|---|
| C/C(=C/CCF)CCl | 289 | -35 |